Computed reactant, transition state and product (gas phase, electronic energies; ±3 kJ/mol)

C#CC(C)(C)N(C)OC → C#CC(C)(C)N=C.CO (loss of methanol)

22
reactant, positions in Å
C -2.39 -0.66 1.55
C -1.40 -0.16 1.09
C -0.19 0.49 0.54
C 0.97 0.35 1.52
C -0.47 1.97 0.30
N 0.22 -0.11 -0.75
C -0.82 -0.09 -1.77
O 0.46 -1.50 -0.49
C 1.75 -1.82 -0.97
H -3.27 -1.12 1.95
H 1.19 -0.70 1.70
H 0.71 0.82 2.47
H 1.85 0.84 1.11
H -1.37 2.13 -0.29
H 0.38 2.43 -0.21
H -0.61 2.47 1.26
H -1.00 0.94 -2.07
H -0.44 -0.64 -2.63
H -1.75 -0.55 -1.42
H 1.83 -1.64 -2.04
H 2.52 -1.23 -0.46
H 1.90 -2.88 -0.76

22
transition state, 242 kJ/mol above the reactant
C -2.47 -0.05 1.47
C -1.42 0.31 1.00
C -0.14 0.76 0.43
C 0.99 0.52 1.42
C -0.24 2.26 0.10
N 0.20 0.14 -0.85
C -0.82 -0.23 -1.67
O 0.35 -1.78 -0.27
C 1.51 -2.35 -0.80
H -3.39 -0.37 1.89
H 1.05 -0.54 1.66
H 0.82 1.09 2.33
H 1.93 0.84 0.97
H -1.05 2.45 -0.60
H 0.70 2.60 -0.33
H -0.43 2.82 1.02
H -1.84 0.02 -1.39
H -0.58 -0.19 -2.73
H -0.58 -1.42 -1.24
H 1.71 -2.00 -1.82
H 2.36 -2.10 -0.16
H 1.41 -3.44 -0.81

22
product, -103 kJ/mol relative to the reactant
C -3.18 1.04 1.28
C -2.05 0.74 0.98
C -0.68 0.35 0.61
C -0.02 -0.39 1.77
C 0.13 1.60 0.25
N -0.61 -0.55 -0.55
C -1.67 -0.96 -1.12
O 1.90 -1.79 -1.30
C 2.84 -0.78 -1.60
H -4.17 1.33 1.54
H -0.61 -1.26 2.05
H 0.07 0.27 2.63
H 0.97 -0.73 1.46
H -0.33 2.12 -0.59
H 1.14 1.30 -0.03
H 0.17 2.28 1.10
H -2.67 -0.69 -0.80
H -1.55 -1.63 -1.97
H 1.07 -1.35 -1.05
H 2.51 -0.13 -2.41
H 3.06 -0.15 -0.73
H 3.76 -1.26 -1.90

Bond lengths, start to saddle to product (Å; atoms in order): N6–O8 1.44, 2.01, 2.90; C7–H19 1.09, 1.28, 2.76; O8–H19 2.58, 1.39, 0.97